Easiest reactions found, calculated (gas phase, electronic energies; relative to separate molecules; products apart, ions in contact; closed-shell steps only)

reaction, reaction energy, barrier (kcal/mol)
CC(C)C(O)(O)/C=C(/N)O>>CC(C)C(=O)CC(N)=O.O,-12.3 ± 0.7,44.1 ± 0.7
CC(C)C(O)(O)/C=C(/N)O>>CC(C)C(O)(O)CC(=N)O,-8.0 ± 0.7,64.2 ± 0.7
CC(C)C(O)(O)/C=C(/N)O>>CC(C)=C(O)/C=C(/N)O.O,19.4 ± 0.7,68.1 ± 0.7
CC(C)C(O)(O)/C=C(/N)O>>CCC.N/C(O)=C/C(=O)O,-7.3 ± 0.7,71.6 ± 0.7
NC=C1CC(=O)C1>>N=C[C@]12C[C@@]1(O)C2,32.1 ± 0.5,41.5 ± 0.5
NC=C1CC(=O)C1>>[NH3+]/C=C1\C=C([O-])C1,40.5 ± 0.5,52.4 ± 0.5
NC=C1CC(=O)C1>>N[C@@H]1[C@@H]2CC(=O)[C@H]12,8.0 ± 0.5,62.5 ± 0.5
NC=C1CC(=O)C1>>C=C=CN.C=C=O,37.9 ± 0.5,64.6 ± 0.5
NC=C1CC(=O)C1>>C=C1[C@@H](C=O)[C@H]1N,21.1 ± 0.5,67.0 ± 0.5
NC=C1CC(=O)C1>>CC1(C=N)CC1=O,15.5 ± 0.5,74.8 ± 0.5
NC=C1CC(=O)C1>>N/C=C1\C=C(O)C1,12.9 ± 0.5,77.9 ± 0.5
C#C/C(O)=C/O.NSCC=O>>C=C(O/C=C\SN)/C(O)=C/O,-24.6 ± 0.8,42.4 ± 0.8
C#C/C(O)=C/O.NSCC=O>>C=C=C(O)C=O.C=CO.N=S,36.0 ± 2.1,45.9 ± 0.8
C=C(S)CC(F)N=C=C=O>>O=C=C1CC(=S)CC(F)N1,-40.6 ± 0.7,23.4 ± 0.8
C=C(S)CC(F)N=C=C=O>>C=C1CC(F)N=CC(=O)S1,-44.0 ± 0.7,24.7 ± 0.7
C=C(S)CC(F)N=C=C=O>>C=C1CC(F)NC(=C=O)S1,-36.5 ± 0.7,35.3 ± 0.7
CC1(N)CC=C1C=N>>C=C/C(C=N)=C(\C)N,-17.5 ± 0.6,26.0 ± 0.6
CC1(N)CC=C1C=N>>C=C/C(C=N)=C(/C)N,-11.0 ± 0.6,36.6 ± 0.6
CC1(N)CC=C1C=N>>CC(=N)CC=C=CN,7.0 ± 0.6,46.2 ± 0.6
CC1(N)CC=C1C=N>>CC1(N)C=C/C1=C/N,3.8 ± 0.6,57.5 ± 0.7
CC1(N)CC=C1C=N>>C[C@@]12CC[C@]1(C=N)N2,9.1 ± 0.6,83.4 ± 0.6
CC1(N)CC=C1C=N>>C/C=C(/C=N)C(C)=N,-12.7 ± 0.6,86.2 ± 0.6
C=CNC(NP)NOC>>C=CN/C=N\OC.NP,6.5 ± 0.6,49.8 ± 0.7
C=CNC(NP)NOC>>C=C[N-]C(NOC)[NH2+]P,44.1 ± 0.6,52.1 ± 0.6
C=CNC(NP)NOC>>C=C/N=C/NOC.NP,13.9 ± 0.6,53.8 ± 0.7
C=CNC(NP)NOC>>C=C/N=C/NP.CON,10.3 ± 0.6,55.2 ± 0.7
C=CNC(NP)NOC>>C=CNC(=N)NP.CO,-35.5 ± 0.6,66.7 ± 0.6
O=C=CC(F)(F)F.[CH2-][S+](C)C>>C[S+](C)C/C([O-])=C/C(F)(F)F,-33.1 ± 0.8,-4.7 ± 0.8
O=C=CC(F)(F)F.[CH2-][S+](C)C>>C[S+](C)C.[O-]C#CC(F)(F)F,-9.6 ± 0.8,4.3 ± 0.8
C1NN2CSC1C2>>NCC1CN=CS1,-23.5 ± 0.5,57.8 ± 2.1
C1NN2CSC1C2>>[CH-]1SC2C[NH2+]N1C2,65.0 ± 0.5,65.9 ± 0.5
C1NN2CSC1C2>>SCN1CC=CN1,14.7 ± 0.5,69.8 ± 2.1
C1NN2CSC1C2>>C=NN1CCSC1,6.8 ± 0.5,79.9 ± 2.1
C1NN2CSC1C2>>[CH-]1SC2CN[NH+]1C2,58.1 ± 0.5,84.1 ± 0.5
C1NN2CSC1C2>>[C]1SC2CNN1C2.[H][H],82.3 ± 0.5,102.7 ± 0.6
C1NN2CSC1C2>>C1=NN2CSC1C2.[H][H],29.7 ± 0.5,106.1 ± 0.5
C1NN2CSC1C2>>C[N-]N1CC=[S+]C1,59.0 ± 2.1,110.3 ± 0.5